Loss of fluoromethane, calculated (gas phase, electronic energies; closed-shell steps only; ±0.6 kcal/mol)

(barrier; kcal/mol)
CC[N+](C)(C)CF → C=[N+](C)CC.CF: 74
CC[N+](C)(C)CC(F)F → CCN(C)C[CH+]F.CF: 83
CCN(C)C(N)(F)OC → CCN(C)C(N)=O.CF: 65
CC[N+](C)(C)CC(F)(F)F → CCN(C)C[C+](F)F.CF: 88